Calculated reactions, lowest barriers found (gas phase, electronic energies; reactants and products apart; closed-shell steps only; machine-learned potential)

reaction, reaction energy, barrier (kcal/mol)
C/C=C1/CCS1.CC1(SS)CO1>>CC[C@]1(SS[C@]2(C)CO2)CCS1  -25.7 ± 0.8  28.5 ± 2.2
CC(=O)C(C)(C#N)ON>>C/C(O)=C(/C)C#N.N=O  +28.2 ± 0.6  45.5 ± 0.6
CC(=O)C(C)(C#N)ON>>CC(=O)C(C)=C=N.N=O  +42.4 ± 0.6  51.1 ± 0.7
CC(=O)C(C)(C#N)ON>>CC(=O)C#N.CC(N)=O  -40.2 ± 0.6  53.2 ± 0.7
CC(=O)C(C)(C#N)ON>>C=C(O)C(C)(C#N)ON  +13.2 ± 0.6  73.8 ± 0.6
CC(=O)C(C)(C#N)ON>>C=C=O.CC(=C=N)ON  +57.8 ± 0.6  75.7 ± 0.6
CC(=O)C(C)(C#N)ON>>CC(=O)C1(C)ONC1=N  +12.4 ± 0.6  88.7 ± 0.6
C=C(C)CCC1=NCC1C>>C=N/C(=C/C)CCC(=C)C  +0.1 ± 0.7  36.1 ± 0.7
C=C(C)CCC1=NCC1C>>C=C(C)CC=C=NCCC  +5.8 ± 0.7  96.1 ± 0.7
OC1(Cl)CC(=S)C1>>C=C(S)CC(=O)Cl  -16.2 ± 0.5  33.9 ± 0.5
OC1(Cl)CC(=S)C1>>Cl.O=C1CC(=S)C1  +8.7 ± 0.5  37.9 ± 0.5
OC1(Cl)CC(=S)C1>>Cl.OC1=CC(=S)C1  +12.6 ± 0.5  43.9 ± 0.5
OC1(Cl)CC(=S)C1>>C=C(O)CC(=S)Cl  -3.7 ± 0.5  51.4 ± 0.6
OC1(Cl)CC(=S)C1>>OC1(Cl)C=C(S)C1  +4.6 ± 0.5  57.9 ± 0.5
CC1=CNC(S)C1>>CC1=C[NH2+]C([S-])C1  +22.8 ± 0.5  30.3 ± 0.5
CC1=CNC(S)C1>>C[C@H]1C=[NH+][C@H]([S-])C1  +19.8 ± 0.5  32.1 ± 0.5
CC1=CNC(S)C1>>CC(C)=CNC=S  -1.1 ± 0.5  55.8 ± 0.5
O[C@H]1CC2=N[C@H]2O1>>C=C1NC1OC=O  -18.1 ± 0.5  27.0 ± 0.5
O[C@H]1CC2=N[C@H]2O1>>O=CCC1=NC1O  -16.5 ± 0.5  40.6 ± 0.5
O[C@H]1CC2=N[C@H]2O1>>C1=CC2=NC2O1.O  +23.4 ± 0.5  71.2 ± 0.5
CCCC#CCOCCl>>C=C=CCCC.O=CCl  +2.2 ± 0.7  45.9 ± 0.6
CCCC#CCOCCl>>C=C.C=C=CCOCCl  +28.4 ± 0.7  61.0 ± 0.6
CCCC#CCOCCl>>C=C=C(CCC)OCCl  +1.7 ± 0.6  71.0 ± 0.6
CCCC#CCOCCl>>C=C=C=CCC.OCCl  +22.9 ± 0.7  77.9 ± 0.6
CCCC#CCOCCl>>CCCC#CC=O.CCl  +7.4 ± 0.6  88.7 ± 0.6
C#CN1SCCOC1CC>>C=C=NC(CC)OCC=S  -3.9 ± 0.7  50.6 ± 0.7
C#CN1SCCOC1CC>>C=C=NSCCO/C=C/C  +2.2 ± 0.7  50.8 ± 0.7
C#CN1SCCOC1CC>>C#CN(/C=C\C)SCCO  +17.4 ± 0.7  71.4 ± 0.7